Calculated reactions, lowest barriers found (gas phase, no zero-point energy; relative to separate molecules; products apart, ions in contact; closed-shell steps only; from a machine-learned potential)

CC(=O)C(N)(C=S)CCS

| product | barrier (kcal/mol) | reaction energy (kcal/mol) | kind |
|---|---|---|---|
| C[C@@]1(O)SCC[C@@]1(N)C=S | 40 ± 1 | -9 ± 1 |  |
| CC(=O)[C@@]1(N)CCS[C@@H]1S | 50 ± 1 | -18 ± 1 |  |
| C/C(O)=C(/N)C=S.C=CS | 57 ± 1 | 19 ± 1 |  |
| CC(=O)/C(C=S)=C\CS.N | 62 ± 1 | 12 ± 1 | loss of ammonia |
| C=S.CC(=O)C(C)(N)C=S | 87 ± 2 | 27 ± 1 |  |

---

C[N+]1=C=C([O-])NCC1

| product | barrier (kcal/mol) | reaction energy (kcal/mol) | kind |
|---|---|---|---|
| CN1CCNC1=C=O | 33 ± 1 | 4 ± 1 | [1,2] shift of a group |
| CC1=NCCNC1=O | 56 ± 1 | -47 ± 1 | [1,2] shift of a group |

---

C[C@H]1[C@H]2O[C@@H]1[Si@@H]2C

| product | barrier (kcal/mol) | reaction energy (kcal/mol) | kind |
|---|---|---|---|
| C/[SiH]=C\C(C)C=O | 39 ± 2 | -20 ± 1 |  |
| C/[SiH]=C/C(C)C=O | 52 ± 1 | -20 ± 1 |  |

---

C=C=NC(C#CF)CO

| product | barrier (kcal/mol) | reaction energy (kcal/mol) | kind |
|---|---|---|---|
| N#CCC(F)=C=CCO | 15 ± 1 | -45 ± 1 | [3,3] sigmatropic shift |
| C=C=NC=C=CF.C=O | 45 ± 1 | 8 ± 1 | loss of formaldehyde |
| CC1=NC(C#CF)CO1 | 49 ± 1 | -32 ± 1 |  |
| C#CN1/C(=C/F)C1CO | 57 ± 1 | 12 ± 1 |  |
| CC#[N+][C-](C#CF)CO | 64 ± 1 | 18 ± 1 | [1,4] hydrogen shift |
| C=C1N=C(CO)C=C1F | 67 ± 1 | -67 ± 1 |  |

---

C/N=C(\Cl)OCl.OC/C=C(/O)F

| product | barrier (kcal/mol) | reaction energy (kcal/mol) | kind |
|---|---|---|---|
| CNC(=O)Cl.O=C(F)C(Cl)CO | -4 ± 1 | -87 ± 1 |  |
| C/N=C(\Cl)OCl.F.O=C=CCO | 21 ± 1 | 7 ± 1 | loss of hydrogen fluoride |
| C/N=C(\Cl)OCl.O=C(F)CCO | 22 ± 1 | -26 ± 1 | hydrogen shift, carried by another molecule |
| C/N=C(/OCl)O/C(F)=C/CO.Cl | 42 ± 1 | 2 ± 1 |  |
| C=N[C@@](Cl)(OCl)[C@H](CO)[C@H](O)F | 45 ± 1 | -20 ± 1 | addition |

---

C/C=C(\C)N(C)C(C)Cl

| product | barrier (kcal/mol) | reaction energy (kcal/mol) | kind |
|---|---|---|---|
| C=CN(C)/C(C)=C/C.Cl | 22 ± 1 | 19 ± 1 | loss of hydrogen chloride |
| CC/C(C)=[N+](/C)[C-](C)Cl | 53 ± 1 | 39 ± 1 | [1,4] hydrogen shift |
| C=C[NH+](C)/C(C)=C/C.[Cl-] | 72 ± 1 | 35 ± 1 | loss of chloride |

---

O=C1OC1(F)Cl.ON1CN2OC12

| product | barrier (kcal/mol) | reaction energy (kcal/mol) | kind |
|---|---|---|---|
| O[C@@]1(ON2CN3O[C@@H]32)O[C@]1(F)Cl | 40 ± 1 | -15 ± 1 | addition |

---

CC[C@@H](C(Cl)=C=O)[C@H](C)F

| product | barrier (kcal/mol) | reaction energy (kcal/mol) | kind |
|---|---|---|---|
| CC/C(=C\C(=O)Cl)C(C)F | 54 ± 1 | -20 ± 1 |  |
| C/C=C(/CC)C(Cl)=C=O.F | 59 ± 1 | 14 ± 1 | loss of hydrogen fluoride |
| C=CC(CC)C(Cl)=C=O.F | 67 ± 1 | 17 ± 1 | loss of hydrogen fluoride |
| C[C@H](F)[C@H]1CCC(O)=C1Cl | 69 ± 1 | -21 ± 1 |  |
| C/C=C/C(C)F.OC#CCl | 75 ± 1 | 57 ± 1 |  |